Isomers by computed energy, kJ/mol (gas phase, no zero-point energy; best shapes found; machine-learned potential)

CC(F)CCC#N  0
CCC(C)(F)C#N  14 ± 2
CC1(F)C=NCC1  30 ± 2
CC1(F)CCC1=N  92 ± 2
CC1(F)CC=C1N  104 ± 2
CC1(F)CC[C]N1  145 ± 2

---

CC(=O)/C=C(\[O-])CC(C)=O  0
CC(=O)C/C([O-])=C(/C)C=O  8 ± 2
C=C([O-])C(C(C)=O)C(C)=O  67 ± 2
C=C([O-])CC(=O)CC(C)=O  72 ± 2
CC(=O)CC([O-])=C=C(C)O  173 ± 2

---

C#CC(=O)CN(C)O  0
C#C/C(O)=C\N(C)O  45 ± 2
CN1CC(O)=C=CO1  55 ± 2

---

BC1=CC=NCC1(N)NC  0
B[C@]12C[C@H]1N=C[C@@]2(N)NC  35 ± 3
C[NH2+]C12CN=CC=C1[BH2-]N2  64 ± 3

---

C=C(/C=C/P)CCCCC  0
CCC/C=C/C(C)/C=C/P  13 ± 3
CCC/C=C\C/C=C\CP  20 ± 3
CCCC[C@H]1C[C@H]1[C@@H]1CP1  28 ± 3
CCCC[C@H]1C[C@H]1/C=C/P  37 ± 3
CCCC[C@H]1C[C@H]1CC=P  44 ± 3

---

N#C/C(N)=C(\F)C=S  0
N=C1C(=S)C(F)=C1N  44 ± 2
N=CC(=N)C(F)=C=S  113 ± 3
N=CC1=C(F)C(=S)N1  154 ± 2
N#C/C(N)=C(/F)[C]S  161 ± 2
N=C=C(N)C(F)=C=S  192 ± 2
N=C(C#[NH+])/C(F)=C/[S-]  252 ± 9